Partners for N=CCc1ccccc1: lowest computed barriers found (gas phase, no zero-point energy; relative to separate molecules; from a machine-learned potential, ±0.8 kcal/mol)

| partner | products | barrier (kcal/mol) | reaction energy (kcal/mol) |
|---|---|---|---|
| hydroxyborane | O[BH-]1[NH+]=CCC12C=CC=CC2 | 37.7 | -5.3 |
| ethanol | CCOC(N)Cc1ccccc1 | 37.3 | -16.4 |
| hydrogen bromide | N=CCC1(Br)C=CCC=C1 | 34.6 | 13.6 |
| water | NC(O)Cc1ccccc1 | 40.4 | -14.8 |
| methyl vinyl ether | CO[C@@H]1C[C@H]2C=C[C@@H]1C=C2CC=N | 39.0 | 3.0 |
| silane | [SiH3]NCCc1ccccc1 | 45.8 | -37.0 |